[R]COP(C)(=O)OC: calculated barriers against R (electronic energies, gas phase; closed-shell steps only; lowest routes found; from a machine-learned potential, ±0.7 kcal/mol)

R = trifluoromethyl: COP(C)(=O)OCC(F)(F)F → CP1(O)(OCC(F)(F)F)CO1

barrier, reaction energy (kcal/mol)
carbamoyl: 65, 50
fluoromethyl: 66, 49
dimethylphosphino: 66, 50
isopropyl: 67, 48
ethyl: 67, 51
trifluoromethyl: 67, 47
methoxymethyl: 68, 53
carboxymethyl: 68, 49
methoxy: 68, 48
bromo: 69, 45
methylthio: 69, 47
chloro: 69, 50
hydroxy: 69, 48
oxiranyl: 70, 50
acetoxy: 70, 48
carboxy: 73, 53
dihydroxyboryl: 74, 54